Substituent effects on [R]C(C)=C=O with furan (addition), calculated (electronic energies, gas phase; relative to separate molecules; lowest routes found; machine-learned potential)

R = fluoromethyl: CC(=C=O)CF.c1ccoc1 → C=C(CF)C(=O)C1C=COC1

barrier, reaction energy (kJ/mol)
R = methoxy, 164 ± 2, -100 ± 2
R = bromo, 180 ± 3, -56 ± 3
R = fluoromethyl, 182 ± 3, -39 ± 3
R = H, 186 ± 2, -40 ± 2
R = methoxycarbonyl, 192 ± 2, -14 ± 2